Computed reactions, easiest found (electronic energies, gas phase; reactants and products apart; machine-learned potential)

COC=O.Nc1ccccc1
* CO[C@H](O)[C@H]1C=CC=CC1=N, barrier 1.71 ± 0.03 eV, ΔE 1.11 ± 0.03 eV
* COC(O)Nc1ccccc1, barrier 1.79 ± 0.03 eV, ΔE -0.02 ± 0.03 eV
* CO[C@H]1O[C@@H]2C=C[C@H]1C(N)=C2, barrier 2.30 ± 0.03 eV, ΔE 1.55 ± 0.03 eV
* CO[C@H]1O[C@@H]2C=C[C@H]1C=C2N, barrier 2.49 ± 0.03 eV, ΔE 1.63 ± 0.03 eV
* COC(=O)C1(N)C=CCC=C1, barrier 2.54 ± 0.04 eV, ΔE 0.53 ± 0.03 eV
* COC(=O)C1C=CCC=C1N, barrier 2.58 ± 0.04 eV, ΔE 0.26 ± 0.03 eV
* COCOC1C=CC=CC1=N, barrier 3.45 ± 0.03 eV, ΔE 1.86 ± 0.03 eV

CP1C=NC1S
* C/P=C/N=C/S, barrier 0.79 ± 0.02 eV, ΔE -0.09 ± 0.02 eV
* CP1C=[NH+]C1[S-], barrier 1.51 ± 0.02 eV, ΔE 0.84 ± 0.02 eV
* CP/C=N\C=S, barrier 1.97 ± 0.02 eV, ΔE -0.09 ± 0.02 eV
* C#N.C/P=C\S, barrier 2.04 ± 0.09 eV, ΔE 0.15 ± 0.02 eV
* CP1CN1C=S, barrier 2.60 ± 0.09 eV, ΔE -0.38 ± 0.02 eV
* [C-]#[N+]C(S)PC, barrier 2.70 ± 0.09 eV, ΔE 0.18 ± 0.02 eV

C=[N+](C)[O-].CS(=O)(=O)C=O
* CN(COS(C)=O)OC=O, barrier 0.52 ± 0.03 eV, ΔE -1.22 ± 0.03 eV
* C=[N+]([O-])CC(O)S(C)(=O)=O, barrier 0.62 ± 0.03 eV, ΔE -1.13 ± 0.03 eV
* C=NC.CS(=O)(=O)OC=O, barrier 1.55 ± 0.04 eV, ΔE -2.27 ± 0.03 eV

C=C=COC(C)O
* C=CC=O.CC=O, barrier 1.44 ± 0.01 eV, ΔE -0.48 ± 0.01 eV
* C#CC.CC(=O)O, barrier 2.05 ± 0.01 eV, ΔE -0.64 ± 0.01 eV
* C=C=CO.CC=O, barrier 2.14 ± 0.01 eV, ΔE 0.60 ± 0.01 eV
* CC1=COC(C)O1, barrier 2.57 ± 0.01 eV, ΔE -1.08 ± 0.01 eV
* C.C=C=COC=O, barrier 3.76 ± 0.01 eV, ΔE 0.14 ± 0.01 eV

BC.c1ccoc1
* CBC1CC=CO1, barrier 0.32 ± 0.02 eV, ΔE -0.62 ± 0.02 eV
* CBC1C=COC1, barrier 0.32 ± 0.02 eV, ΔE -0.67 ± 0.02 eV
* C[BH-]1CC=CC=[O+]1, barrier 1.08 ± 0.02 eV, ΔE -1.28 ± 0.02 eV
* Bc1ccoc1.C, barrier 1.10 ± 0.02 eV, ΔE -0.50 ± 0.02 eV
* CBC1C=CCO1, barrier 1.15 ± 0.02 eV, ΔE -0.46 ± 0.02 eV

O=C1CSC1Cl.OC=C=C1CO1
* O=C/C(=C1/CO1)[C@]1(O)CS[C@H]1Cl, barrier 0.42 ± 0.04 eV, ΔE -1.90 ± 0.04 eV